Isomers, calculated energies in eV (gas phase, no zero-point energy; best shapes found; machine-learned potential, ±0.03 eV)

C=C1OC(=N)N=C1OC  0.00
C=C=C(N=C=NO)OC  4.05
C=C=C(/N=C1/NO1)OC  4.40
C=C=C([N+]#CN[O-])OC  5.25

N[C@H]1OC[C@@H]2P[C@]12CO  0.00
N[C@H]1OC[C@H]2OC[C@@]12P  0.52
C=C(P)C(N)OCC=O  0.70
CO[C@@H]1CO[C@H](N)C1=P  0.77
N=COC[C@H]1OC[C@@H]1P  0.93
N=C[C@]1(P)CO[C@@H]1CO  0.98